Calculated reaction path (gas phase, no zero-point energy; machine-learned potential, ±0.4 kcal/mol)

F[C@]12C[C@H]1ON2 → N=C(F)CC=O

Reactant (Å):
F 1.319 0.467 1.484
C 0.403 0.287 0.526
C -0.192 -1.027 0.170
C 0.434 -0.135 -0.891
O -0.463 0.916 -1.239
N -0.409 1.430 0.154
H -1.262 -1.187 0.190
H 0.434 -1.870 0.426
H 1.193 -0.429 -1.596
H -1.360 1.346 0.511

Transition state (Å), 28.5 kcal/mol above it:
F 1.198 0.335 1.437
C 0.281 0.298 0.448
C -0.219 -1.051 0.065
C 0.365 -0.201 -1.030
O -0.566 0.640 -1.487
N -0.381 1.538 0.291
H -1.278 -1.254 0.010
H 0.421 -1.825 0.468
H 1.300 -0.347 -1.553
H -1.024 1.668 1.089

Product (Å), at -83.2 kcal/mol:
F 0.195 -0.403 2.145
C 0.272 0.173 0.925
C -0.327 -0.694 -0.127
C -0.265 -0.062 -1.498
O 0.057 -0.678 -2.481
N 0.789 1.296 0.736
H -1.374 -0.873 0.133
H 0.173 -1.660 -0.146
H -0.553 0.998 -1.553
H 1.131 1.703 1.602

Bond lengths, start to saddle to product (Å; atoms in order): C2–C4 1.48, 1.56, 2.49; O5–N6 1.49, 2.00, 3.84


CC(C)CCC(C)C → C=CC.CCC(C)C (loss of propene)

Reactant (Å):
C 2.169 0.030 -0.335
C 1.326 -0.794 0.632
C 2.228 -1.384 1.711
C 0.181 0.020 1.259
C -1.167 -0.137 0.556
C -1.245 0.354 -0.890
C -2.594 -0.019 -1.492
C -1.026 1.859 -0.986
H 2.958 -0.580 -0.777
H 2.647 0.856 0.198
H 1.580 0.455 -1.145
H 0.878 -1.625 0.076
H 3.022 -1.989 1.271
H 1.664 -2.012 2.401
H 2.699 -0.587 2.290
H 0.047 -0.301 2.295
H 0.466 1.074 1.306
H -1.441 -1.196 0.579
H -1.934 0.392 1.132
H -0.469 -0.152 -1.471
H -2.671 0.325 -2.524
H -2.748 -1.098 -1.481
H -3.405 0.441 -0.925
H -0.048 2.158 -0.610
H -1.107 2.199 -2.018
H -1.784 2.385 -0.401

Transition state (Å), 91.3 kcal/mol above it:
C 3.196 -1.228 -0.199
C 2.642 -1.432 1.169
C 2.146 -0.327 1.957
C -0.435 -0.712 0.778
C -1.722 -0.257 0.176
C -1.550 0.756 -0.959
C -2.760 0.744 -1.884
C -1.298 2.154 -0.412
H 2.671 -1.826 -0.949
H 4.249 -1.517 -0.256
H 3.126 -0.181 -0.495
H 2.472 -2.446 1.507
H 2.719 0.591 1.818
H 2.041 -0.553 3.016
H 1.075 -0.043 1.603
H -0.471 -1.335 1.663
H 0.374 -0.941 0.093
H -2.245 -1.140 -0.218
H -2.384 0.158 0.943
H -0.674 0.450 -1.541
H -2.650 1.472 -2.688
H -2.900 -0.239 -2.334
H -3.668 0.991 -1.330
H -0.456 2.162 0.281
H -1.089 2.861 -1.214
H -2.180 2.510 0.125

Product (Å), at 20.6 kcal/mol:
C 3.456 -1.104 0.286
C 3.020 -1.283 1.704
C 2.699 -0.283 2.523
C -0.560 -0.645 0.677
C -1.814 -0.392 -0.147
C -1.640 0.646 -1.253
C -2.908 0.743 -2.092
C -1.271 2.017 -0.699
H 2.799 -1.645 -0.396
H 4.463 -1.494 0.135
H 3.450 -0.052 0.006
H 2.964 -2.301 2.073
H 2.739 0.746 2.190
H 2.384 -0.466 3.540
H -0.267 0.230 1.255
H -0.707 -1.463 1.381
H 0.281 -0.909 0.034
H -2.138 -1.331 -0.603
H -2.631 -0.072 0.508
H -0.824 0.307 -1.901
H -2.778 1.426 -2.930
H -3.197 -0.230 -2.488
H -3.735 1.116 -1.484
H -0.329 1.997 -0.152
H -1.176 2.747 -1.502
H -2.049 2.369 -0.018

Bond lengths, start to saddle to product (Å; atoms in order): C2–C4 1.54, 3.18, 3.78; C3–H15 1.09, 1.16, 3.27; C4–H15 2.79, 1.85, 1.09